ClCCc1cccs1 with 9 partners: lowest computed barriers found (electronic energies, gas phase; relative to separate molecules)

barrier and reaction energy in kcal/mol
phosphaethene → ClCC[C@]12C=C[C@H](CP1)S2   17 ± 1   -17 ± 1
hydroxyborane → OBC1CC=C(CCCl)S1   26 ± 1   -15 ± 1
hydrogen bromide → ClCCC1=CC(Br)CS1   26 ± 1   -2 ± 1
hydrazoic acid → ClCCC1=C[C@H]2NN=N[C@H]2S1   30 ± 1   -5 ± 1
isoprene → CC1=CC[C@H]2C=C(CCCl)S[C@H]2C1   31 ± 1   -23 ± 1
1-methoxybutadiene → CO/C=C\[C@H]1C[C@@]2(CCCl)C=C[C@@H]1S2   33 ± 2   -3 ± 1
methyl vinyl ether → CO[C@H]1C[C@@]2(CCCl)C=C[C@@H]1S2   36 ± 1   -2 ± 1
acetic acid → CC(=O)OC1(CCCl)CC=CS1   41 ± 1   7 ± 1
2-methoxybutadiene → C/C=C(\CC(CCl)c1cccs1)OC   46 ± 2   -19 ± 1